Calculated barriers (gas phase, electronic energies; relative to separate molecules; closed-shell steps only; from a machine-learned potential)

product, barrier (eV)

**CCC[C@@H]1OC[C@H]1F**
C=CF.CCCC=O	2.91 ± 0.09
**CPC=C=O.O=C1C=PC1**
CP(C=C=O)P1C=C(O)C1	0.99 ± 0.03
CP/C=C\OC1P=CC1=O	2.30 ± 0.03
**CN/C(C)=C\Cl.O=C(S)C(O)F**
C/[NH+]=C(\C)CCl.O=C([S-])C(O)F	0.34 ± 0.04
CN[C@@H](C)[C@@H](Cl)O/C(S)=C(\O)F	2.38 ± 0.04
**CNOC(=O)C(F)(F)S**
C=N.O=C(O)C(F)(F)S	1.83 ± 0.03
CNO.O=C1SC1(F)F	2.11 ± 0.03
CNOC(=O)C(F)=S.F	2.18 ± 0.03
**C[C@@H]1CO[C@]1(C)OC=N**
C=C1OCC1C.N=CO	2.16 ± 0.03
CC(=O)C(C)COC=N	2.45 ± 0.03
CC(=O)C(C)CNC=O	2.66 ± 0.03
C/C=C(/C)OC=N.C=O	2.74 ± 0.03
C=CC.CC(=O)OC=N	2.85 ± 0.03
C[C-]1C[OH+]C1(C)OC=N	4.06 ± 0.03
**C=CNC1CC1.NC(=O)ONO**
CC(NC1CC1)N(O)OC(N)=O	1.72 ± 0.04
**CCC1(S)CCONC1**
CCC(S)(CN)CC=O	2.56 ± 0.09
CCC1(S)CC[NH+]([O-])C1	2.61 ± 0.09
CCC1=CCONC1.S	3.09 ± 0.03
C=CC(S)(CC)CNO	3.63 ± 0.03
**C/C(O)=C\C=N.Cn1nc(F)oc1=N**
C/C(=C\C=N)OC1(N)OC(F)=NN1C	1.27 ± 0.04
CC(=O)[C@@H](C=N)N1[C@@H](F)OC(=N)N1C	2.12 ± 0.04
**C=CCC(=S)S.CNCC1=CC1**
CNC[C@@H]1C[C@H]1C/C=C\C(=S)S	0.88 ± 0.04
C=CCC(S)(S)C1(CNC)C=C1	1.30 ± 0.04
**C=C1OC=NSC1N**
C=C(O)C1NC=NS1	2.02 ± 0.02
C=C1OCN=[S+][C-]1N	2.05 ± 0.02
C=C(C=N)O/C=N\S	2.10 ± 0.09
C=C(C=N)S/N=C\O	2.26 ± 0.02
C=C(C=N)OCN=S	2.61 ± 0.03
C=C1O[C@@H]2NS[C@H]1N2	2.78 ± 0.03
N/C=C1/CC(N=S)O1	2.79 ± 0.03
C#CC(N)S/N=C\O	3.52 ± 0.03
**CCC(C)(N=C=S)C(C)=S**
CC/C(C)=C(/C)SSC#N	1.01 ± 0.03
C=C(CC)C(C)=S.N#CS	1.79 ± 0.03
C=C(S)C(C)(CC)N=C=S	2.97 ± 0.03
CC[C@@]1(N=C=S)C[C@@]1(C)S	3.05 ± 0.03
C=C.CC(=S)/C(C)=N\C=S	3.08 ± 0.03
CC/C(C)=N\C(=S)C(C)=S	3.21 ± 0.09
CCC1(C)N=C(S)CC1=S	3.29 ± 0.03
**C[C@@H]1CC(C)(C)[C@H](F)S1**
CC(=S)CC(C)(C)CF	3.59 ± 0.09